Substituent effects on [R]C=O with cyanide (addition), calculated (gas phase, no zero-point energy; relative to the pair in contact; lowest routes found)

R = 2-furyl: O=Cc1ccco1.[C-]#N → N#CC([O-])c1ccco1

R,barrier / kJ/mol,reaction energy / kJ/mol
fluoromethyl,10 ± 2,-16 ± 2
H,19 ± 1,-4 ± 1
cyanomethyl,9 ± 2,-21 ± 2
2-furyl,48 ± 3,+13 ± 3
dimethylphosphino,19 ± 2,-15 ± 2
chloromethyl,10 ± 2,-20 ± 2
aminomethyl,22 ± 2,-1 ± 2